Partners for NCN=C=O: lowest calculated barriers found (gas phase, electronic energies; relative to separate molecules; products apart, ions in contact; closed-shell steps only; from a machine-learned potential)

| partner | products | barrier (kcal/mol) | reaction energy (kcal/mol) |
|---|---|---|---|
| acetic acid | CC(=O)O/C(O)=N\CN | 17.3 ± 0.6 | 6.9 ± 0.6 |
| trimethylamine | C=N.C[NH+](C)C.N#C[O-] | 18.4 ± 0.6 | 12.6 ± 0.7 |
| hydrogen chloride | NCNC(=O)Cl | 20.3 ± 0.4 | -15.8 ± 0.4 |
| ozone | O=C=NCNOOO | 25.9 ± 2.1 | -14.6 ± 0.6 |
| phosphaethene | NCN1PCC1=O | 26.6 ± 0.5 | -31.0 ± 0.5 |
| cyclopentadiene | NC/N=C1\O[C@@H]2C=C[C@H]1C2 | 29.0 ± 0.7 | 2.3 ± 0.7 |
| silane | NCN([SiH3])C=O | 31.7 ± 0.4 | -33.0 ± 0.4 |
| hydrazine | N=C=O.NCNN | 34.7 ± 0.5 | -3.3 ± 0.5 |
| isoprene | C=CC(C)(C)C(=O)/N=C\N | 40.5 ± 0.7 | -24.6 ± 0.7 |
| N,N-dimethylvinylamine | CC(C(=O)/N=C\N)N(C)C | 40.9 ± 0.7 | -22.8 ± 0.7 |
| hydrogen cyanide | C=NC(=O)/N=C\N | 43.8 ± 0.5 | -9.8 ± 0.5 |
| furan | N/C=N\C(=O)C1CC=CO1 | 44.1 ± 0.7 | -9.7 ± 0.7 |
| hydroxylamine | NC/N=C(/O)ON | 46.3 ± 0.5 | 1.1 ± 0.5 |
| trimethylphosphine | CP(C)CC(=O)NCN | 69.5 ± 0.6 | -17.4 ± 0.6 |